Computed reactant, transition state and product (electronic energies, gas phase; ±0.6 kcal/mol)

CSC(CC(F)F)C(=O)O → C=S.OC(O)=CCC(F)F

18
reactant, positions in Å
C 1.43 0.56 -0.06
C -0.05 0.27 0.08
C -0.48 -1.10 -0.37
O -1.43 -1.70 0.08
O 0.29 -1.59 -1.36
C 2.29 -0.38 0.74
F 3.59 -0.04 0.62
F 1.97 -0.28 2.06
S -0.97 1.47 -0.92
C -2.61 1.27 -0.21
H 1.73 0.48 -1.11
H 1.64 1.57 0.28
H -0.37 0.38 1.12
H -0.11 -2.43 -1.62
H 2.19 -1.43 0.46
H -2.61 1.57 0.83
H -2.96 0.25 -0.31
H -3.27 1.93 -0.77

18
transition state, 54.4 kcal/mol above the reactant
C 1.53 0.52 0.05
C 0.12 0.17 0.42
C -0.55 -0.86 -0.20
O -1.80 -1.13 0.07
O 0.01 -1.50 -1.24
C 2.52 -0.42 0.69
F 3.78 -0.04 0.34
F 2.44 -0.34 2.04
S -1.12 1.77 -0.64
C -2.70 1.30 -0.49
H 1.65 0.47 -1.03
H 1.76 1.53 0.38
H -0.23 0.42 1.42
H -0.68 -2.03 -1.65
H 2.39 -1.46 0.40
H -3.29 1.63 0.36
H -2.33 -0.22 -0.03
H -3.23 0.97 -1.37

18
product, 46.7 kcal/mol relative to the reactant
C 1.67 0.25 0.12
C 0.27 -0.10 0.52
C -0.53 -0.85 -0.24
O -1.81 -1.18 0.04
O -0.15 -1.36 -1.43
C 2.69 -0.50 0.94
F 3.94 -0.13 0.57
F 2.56 -0.18 2.26
S -1.47 2.28 -0.94
C -3.01 1.81 -0.99
H 1.84 0.01 -0.93
H 1.86 1.32 0.27
H -0.11 0.24 1.47
H -0.93 -1.74 -1.85
H 2.61 -1.58 0.85
H -3.70 2.03 -0.18
H -2.07 -0.77 0.87
H -3.41 1.24 -1.82

Changing bonds at start, saddle and product (Å; atoms numbered as listed): C2-S9 1.82, 2.28, 3.29; C10-H17 1.09, 1.63, 3.31; O4-H17 2.51, 1.06, 0.96


CCC(C)C/C(C)=C/N → C=C(C)CN.C=CCC

26
reactant, positions in Å
C -2.66 -0.61 1.72
C -1.67 0.05 0.78
C -0.24 0.08 1.32
C 0.37 -1.32 1.37
C 0.67 1.05 0.55
C 0.92 0.72 -0.90
C -0.13 1.01 -1.93
C 2.10 0.18 -1.27
N 2.46 -0.12 -2.59
H -2.70 -0.08 2.68
H -2.40 -1.65 1.93
H -3.67 -0.61 1.30
H -2.00 1.07 0.58
H -1.68 -0.47 -0.18
H -0.30 0.46 2.35
H -0.22 -1.99 1.99
H 1.38 -1.29 1.77
H 0.42 -1.75 0.36
H 0.24 2.05 0.62
H 1.63 1.09 1.07
H -0.69 0.12 -2.23
H 0.32 1.44 -2.83
H -0.85 1.73 -1.55
H 2.88 0.02 -0.54
H 3.17 -0.83 -2.66
H 1.68 -0.34 -3.19

26
transition state, 61.7 kcal/mol above the reactant
C -2.60 -0.69 1.92
C -1.67 0.07 0.97
C -0.23 -0.05 1.38
C 0.49 -1.21 1.06
C 0.71 1.55 0.31
C 0.93 0.99 -0.94
C -0.10 1.09 -2.02
C 1.88 -0.06 -1.00
N 2.13 -0.71 -2.25
H -2.49 -0.31 2.93
H -2.35 -1.75 1.93
H -3.64 -0.58 1.62
H -1.98 1.12 0.93
H -1.79 -0.32 -0.05
H 0.03 0.45 2.30
H -0.04 -2.01 0.55
H 1.28 -1.54 1.71
H 1.28 -0.82 -0.11
H -0.04 2.31 0.43
H 1.54 1.59 1.00
H -0.67 0.15 -2.11
H 0.37 1.27 -2.99
H -0.81 1.88 -1.82
H 2.80 0.11 -0.45
H 2.72 -1.52 -2.13
H 1.27 -1.03 -2.68

26
product, 27.0 kcal/mol relative to the reactant
C -2.79 -0.68 2.07
C -1.59 -0.68 1.13
C -0.33 -1.10 1.82
C 0.39 -2.18 1.51
C 0.90 2.24 -0.02
C 0.81 1.31 -0.97
C -0.37 1.21 -1.89
C 1.88 0.27 -1.16
N 2.37 0.25 -2.54
H -2.61 -0.02 2.92
H -2.98 -1.68 2.46
H -3.68 -0.33 1.56
H -1.45 0.32 0.72
H -1.78 -1.35 0.28
H -0.01 -0.47 2.64
H 0.09 -2.83 0.69
H 1.28 -2.44 2.05
H 1.48 -0.70 -0.83
H 0.11 2.96 0.13
H 1.77 2.30 0.63
H -0.80 0.21 -1.86
H -0.07 1.41 -2.92
H -1.14 1.93 -1.62
H 2.72 0.51 -0.51
H 3.15 -0.39 -2.62
H 1.65 -0.12 -3.16

Changing bonds at start, saddle and product (Å; atoms numbered as listed): C3-C5 1.54, 2.14, 4.00; C4-H18 1.09, 1.46, 2.98; C8-H18 3.04, 1.32, 1.10


CCN(C)C(C)(C)Br → Br.C=C(C)N(C)CC (loss of hydrogen bromide)

22
reactant, positions in Å
C -1.24 0.19 2.04
C -0.35 -0.82 1.31
N 0.52 -0.27 0.28
C 1.60 0.56 0.80
C 0.02 0.06 -0.96
C 1.09 0.28 -2.02
C -1.09 -0.83 -1.46
Br -0.94 2.01 -0.93
H -0.64 1.00 2.46
H -1.75 -0.31 2.86
H -1.98 0.63 1.38
H -0.96 -1.61 0.87
H 0.31 -1.31 2.03
H 1.87 0.19 1.79
H 1.29 1.60 0.89
H 2.48 0.50 0.17
H 1.66 -0.64 -2.12
H 0.62 0.53 -2.96
H 1.76 1.09 -1.76
H -1.96 -0.81 -0.81
H -1.41 -0.49 -2.44
H -0.72 -1.86 -1.53

22
transition state, 18.8 kcal/mol above the reactant
C -1.16 0.01 2.01
C -0.28 -1.01 1.30
N 0.56 -0.41 0.28
C 1.83 0.12 0.73
C 0.14 -0.29 -0.99
C 1.10 0.29 -1.99
C -1.17 -0.51 -1.39
Br -1.89 2.50 -0.97
H -0.56 0.76 2.51
H -1.77 -0.49 2.77
H -1.82 0.52 1.31
H -0.89 -1.79 0.83
H 0.38 -1.50 2.01
H 1.74 0.40 1.78
H 2.11 1.01 0.18
H 2.63 -0.63 0.64
H 2.09 -0.14 -1.90
H 0.73 0.13 -2.99
H 1.17 1.37 -1.83
H -1.89 -0.97 -0.74
H -1.52 0.94 -1.22
H -1.35 -0.61 -2.45

22
product, 17.4 kcal/mol relative to the reactant
C -1.24 -0.07 1.99
C -0.27 -1.02 1.30
N 0.55 -0.37 0.29
C 1.83 0.12 0.73
C 0.12 -0.29 -1.00
C 1.10 0.27 -1.99
C -1.13 -0.62 -1.41
Br -1.77 2.75 -0.90
H -0.70 0.72 2.50
H -1.83 -0.61 2.73
H -1.92 0.39 1.27
H -0.81 -1.85 0.83
H 0.40 -1.47 2.03
H 1.76 0.41 1.78
H 2.13 1.01 0.17
H 2.62 -0.63 0.64
H 2.06 -0.25 -1.94
H 0.70 0.17 -3.00
H 1.28 1.33 -1.81
H -1.89 -1.01 -0.75
H -1.49 1.33 -1.13
H -1.35 -0.61 -2.47

Changing bonds at start, saddle and product (Å; atoms numbered as listed): C5-Br8 2.17, 3.46, 3.58; C7-H21 1.09, 1.51, 2.01; Br8-H21 2.96, 1.62, 1.46